Calculated reaction energies (gas phase, electronic energies; products apart, ions in contact; from a machine-learned potential, ±0.6 kcal/mol)

{
 "reactant": "NC(N)(Cl)C/N=C\\F",
 "reactions_kcal_mol": [
  {
   "product": "NC(=[NH2+])C/N=C\\F.[Cl-]",
   "reaction_energy": -9.9,
   "type": "dissociation"
  },
  {
   "product": "F.NC1(Cl)CN=CN1",
   "reaction_energy": -0.3,
   "type": "loss of hydrogen fluoride"
  },
  {
   "product": "F.[C-]#[N+]CC(N)(N)Cl",
   "reaction_energy": 18.6,
   "type": "loss of hydrogen fluoride"
  },
  {
   "product": "NC(N)C(Cl)/N=C\\F",
   "reaction_energy": 6.8
  },
  {
   "product": "C=NCF.N=C(N)Cl",
   "reaction_energy": 20.8
  },
  {
   "product": "N[C@@]1(Cl)CN[C@H](F)N1",
   "reaction_energy": -6.1
  }
 ]
}


{
 "reactant": "N[C@@H]1C[C@@]2(SC2=O)S1",
 "reactions_kcal_mol": [
  {
   "product": "N=CCC(=S)C(O)=S",
   "reaction_energy": -4.3
  },
  {
   "product": "NC1CC(=S)C(=O)S1",
   "reaction_energy": -21.9
  },
  {
   "product": "NC1CC(=S)S1.[C-]#[O+]",
   "reaction_energy": -8.8,
   "type": "retro-[2+1] cycloaddition"
  },
  {
   "product": "NC1CC(=O)C(=S)S1",
   "reaction_energy": -21.6
  }
 ]
}


{
 "reactant": "C=C(S)C(BOC)CC",
 "reactions_kcal_mol": [
  {
   "product": "CC[C@@H]1B(OC)[C@@]1(C)S",
   "reaction_energy": 15.0
  },
  {
   "product": "CCC(BOC)C(C)=S",
   "reaction_energy": -5.9,
   "type": "[1,3] hydrogen shift"
  },
  {
   "product": "C=C(CCC)SBOC",
   "reaction_energy": -16.2
  },
  {
   "product": "C=C(SC)C(BO)CC",
   "reaction_energy": -13.2
  },
  {
   "product": "C=C=S.CCCBOC",
   "reaction_energy": 24.9
  },
  {
   "product": "BOC.C=C(S)C1CC1",
   "reaction_energy": 39.0
  }
 ]
}